Calculated relative energies of isomers, eV (gas phase, electronic energies; best shapes found; machine-learned potential, ±0.03 eV)

| isomer | energy |
|---|---|
| C[C@@H]1CC(=O)N(S)[C@]1(C)N | 0.00 |
| CC(=N)C(C)CC(=O)NS | 0.49 |
| CCCC(=O)N(S)C(C)=N | 0.81 |

| isomer | energy |
|---|---|
| C#CC(=O)NCCSC | 0.00 |
| C#C/C(O)=N\CCSC | 0.51 |
| CSCC/N=C1/C=CO1 | 0.88 |

| isomer | energy |
|---|---|
| COC1=NCC(=O)C1C | 0.00 |
| COC1=C(C)C(=O)CN1 | 0.16 |
| COC1=NCC(O)=C1C | 0.22 |
| COc1[nH]cc(O)c1C | 0.59 |
| C/N=C(/OC)C(C)=C=O | 1.05 |
| COC1=C(C)C(O)C=N1 | 1.06 |

| isomer | energy |
|---|---|
| O=C(S)NO | 0.00 |
| ONC(O)=S | 0.02 |
| O/N=C(/O)S | 0.27 |